Computed reactant, transition state and product (gas phase, electronic energies; ±0.6 kcal/mol)

C[C@@H]1CN([C@@H](C)ON)O1 → C=NC(C)ON.CC=O (retro-[2+2] cycloaddition)

21
reactant, positions in Å
C -2.2 -1.6 -1.2
C -1.5 -0.9 -0.0
C -1.2 0.6 -0.3
N 0.3 0.2 -0.4
C 1.2 0.8 0.5
C 1.0 0.4 2.0
O 2.5 0.5 0.2
N 2.8 1.1 -1.1
O -0.1 -1.2 0.0
H -2.1 -2.7 -1.0
H -1.7 -1.4 -2.1
H -3.2 -1.3 -1.2
H -2.0 -1.1 0.9
H -1.3 1.2 0.6
H -1.6 1.0 -1.2
H 1.0 1.9 0.4
H 1.7 1.0 2.6
H 1.3 -0.7 2.1
H -0.0 0.5 2.3
H 2.4 0.4 -1.8
H 3.8 1.0 -1.1

21
transition state, 35 kcal/mol above the reactant
C -2.0 -1.7 -1.1
C -1.8 -1.0 0.2
C -1.1 0.3 0.1
N 0.3 -0.0 -0.2
C 1.2 0.8 0.4
C 1.5 0.4 1.8
O 2.5 0.8 -0.3
N 2.2 1.3 -1.6
O -1.0 -1.8 1.1
H -2.4 -2.7 -0.9
H -1.1 -1.8 -1.6
H -2.7 -1.1 -1.7
H -2.7 -0.9 0.8
H -1.2 0.9 1.1
H -1.5 1.0 -0.6
H 0.9 1.9 0.4
H 2.3 1.1 2.2
H 1.9 -0.6 1.8
H 0.6 0.5 2.4
H 2.1 0.4 -2.2
H 3.1 1.7 -1.9

21
product, -32 kcal/mol relative to the reactant
C -1.0 -2.8 -0.2
C -1.8 -1.8 0.7
C -1.2 1.5 -0.1
N -0.3 0.7 -0.3
C 1.0 1.0 0.2
C 1.5 -0.2 1.0
O 1.9 1.2 -0.8
N 1.6 2.5 -1.5
O -1.6 -1.7 1.8
H -1.6 -3.5 -0.7
H -0.2 -3.2 0.4
H -0.5 -2.2 -1.0
H -2.6 -1.3 0.1
H -1.1 2.4 0.6
H -2.2 1.4 -0.4
H 0.9 1.9 0.8
H 2.5 0.0 1.4
H 1.6 -1.1 0.3
H 0.8 -0.5 1.8
H 1.2 2.2 -2.4
H 2.5 2.9 -1.6

Bond lengths, start to saddle to product (Å; atoms in order): C2–C3 1.52, 1.52, 3.51; N4–O9 1.48, 2.48, 3.45


C=C1/C(=C(/C)N)C1Br → CC(=N)C1=C(C)C1Br ([1,5] hydrogen shift)

16
reactant, positions in Å
C 2.2 -1.2 -1.4
C 1.5 -0.3 -0.6
C 0.3 0.1 -0.1
C -1.0 0.1 0.1
C -1.7 1.0 1.1
N -1.8 -0.8 -0.6
C 1.5 0.8 0.3
Br 2.3 0.6 2.1
H 3.3 -1.1 -1.4
H 1.8 -2.0 -1.9
H -1.0 1.7 1.5
H -2.2 0.4 1.8
H -2.5 1.6 0.5
H -1.4 -1.6 -1.0
H -2.7 -1.1 -0.1
H 1.8 1.8 -0.1

16
transition state, 36 kcal/mol above the reactant
C 1.3 -1.3 -1.2
C 1.2 0.0 -0.9
C 0.2 0.8 -0.6
C -0.9 0.2 0.0
C -1.7 0.8 1.1
N -1.1 -1.1 -0.4
C 1.5 1.2 -0.1
Br 2.0 0.8 1.8
H 2.3 -1.8 -0.9
H 0.9 -1.7 -2.1
H -1.0 1.4 1.7
H -2.2 0.1 1.8
H -2.4 1.5 0.7
H 0.1 -1.6 -0.6
H -1.8 -1.6 0.2
H 2.0 2.1 -0.4

16
product, -3 kcal/mol relative to the reactant
C 1.9 -1.4 -1.4
C 1.1 -0.3 -0.7
C 0.0 0.1 -0.2
C -1.3 -0.0 0.3
C -1.8 1.0 1.3
N -2.0 -1.0 -0.2
C 1.2 1.0 -0.1
Br 2.2 1.2 1.6
H 2.7 -1.7 -0.7
H 2.3 -1.1 -2.3
H -1.2 0.9 2.2
H -2.8 0.7 1.6
H -1.8 2.0 0.9
H 1.3 -2.3 -1.5
H -3.0 -1.0 0.1
H 1.4 1.9 -0.6

Bond lengths, start to saddle to product (Å; atoms in order): N6–H14 1.01, 1.33, 3.78; C1–H14 3.62, 1.41, 1.09